Computed activation energies (gas phase, no zero-point energy; relative to separate molecules; ±0.8 kcal/mol)

**CS/C(P)=C\F.O=CC(=O)CF**
* CSC(=P)[C@@H](F)[C@@](O)(C=O)CF, barrier 21.2 kcal/mol  (addition)
* CSC(=P)C(F)OCC(=O)CF, barrier 26.7 kcal/mol  (addition)
* CSC(P)(CF)O/C(C=O)=C\F, barrier 39.4 kcal/mol  (addition)
* CS[C@@H](P)[C@@H](F)OC(=C=O)CF, barrier 48.3 kcal/mol  (addition)
* CS/C(=C\F)POCC(=O)CF, barrier 55.7 kcal/mol  (addition)